Isomers, calculated energies in kJ/mol (gas phase, electronic energies; best shapes found; machine-learned potential, ±2 kJ/mol)

isomer,energy
CO[C@@H]1C[C@@]1(S)C(N)=O,0
COC(C)C(=S)C(=N)O,24
CO[C@@H]1C[C@@]1(S)C(=N)O,60

---

isomer,energy
N=C(Cl)C1=CCC1,0
N=C=C1CCC1Cl,55
Cl[C@@H]1CC[C@]12C=N2,108